[R]CC(=O)Cl with cyclopentadiene (addition): calculated barriers for 6 substituents R (gas phase, no zero-point energy; relative to separate molecules; lowest routes found; machine-learned potential, ±3 kJ/mol)

R = carboxy: C1=CCC=C1.O=C(O)CC(=O)Cl → O=C(O)/C=C(/Cl)OC1C=CCC1

barrier, reaction energy (kJ/mol)
R = carboxy, 133, 14
R = vinyl, 131, 7
R = dimethylphosphino, 164, 33
R = mercapto, 140, 21
R = fluoromethyl, 156, 25
R = H, 167, 38